Calculated reactions (gas phase, electronic energies; relative to separate molecules; products apart, ions in contact; closed-shell steps only)

reactant: C[C:1](N)=[O:2].C[NH:3]C
product: C[C:1](N)([OH:2])[N:3](C)C
bonds: broken N3–H4; formed C1–N3, O2–H4
reaction energy: +3 ± 2 kJ/mol
barrier: 151 ± 2 kJ/mol

reactant: C[C:1](=O)[NH2:2].C[NH:3]C
product: C[C:1](=O)[N:3](C)C.[NH3:2]
bonds: broken C1–N2, N3–H4; formed C1–N3, N2–H4
reaction energy: -21 ± 2 kJ/mol
barrier: 186 ± 2 kJ/mol

reactant: CC(=O)[NH2:1].C[NH:3][CH3:2]
product: CC(=O)[NH2:1].C[N:3]=[CH2:2].[H:4][H:5]
bonds: broken N1–H4, C2–H5, N3–H6; formed N1–H6, H4–H5
reaction energy: +126 ± 2 kJ/mol
barrier: 313 ± 2 kJ/mol

reactant: CN[CH3:3].N[C:2](=O)[CH3:1]
product: CN[CH2:3][C:2](N)=O.[CH4:1]
bonds: broken C1–C2, C3–H4; formed C1–H4, C2–C3
reaction energy: -25 ± 2 kJ/mol
barrier: 428 ± 2 kJ/mol

* * *

reactant: CC(=O)NC1[CH2:1][O:2]1.C[N+](=[CH2:3])[O-:4]
product: CC(=O)NC1[CH2:1][O:4]N(C)[CH2:3][O:2]1
bonds: broken C1–O2; formed C1–O4, O2–C3
reaction energy: -168 ± 3 kJ/mol
barrier: 175 ± 3 kJ/mol

reactant: C[N+](=[CH2:3])[O-:4].O=[C:2](NC1CO1)[CH3:1]
product: CN([CH2:3][CH3:1])[O:4][C:2](=O)NC1CO1
bonds: broken C1–C2; formed C1–C3, C2–O4
reaction energy: -100 ± 3 kJ/mol
barrier: 293 ± 3 kJ/mol

reactant: C=[N+:3]([CH3:4])[O-:5].C[C:1](NC1CO1)=[O:2]
product: C=[N:3][O:5][C@:1](C)(N[C@@H]1CO1)[O:2][CH3:4]
bonds: broken N3–C4; formed C1–O5, O2–C4
reaction energy: +15 ± 3 kJ/mol
barrier: 294 ± 3 kJ/mol

* * *

reactant: S=C=C1OC[CH2:1][CH:2]([Cl:3])O1
product: S=C=C1OC[CH:1]=[CH:2]O1.[ClH:3]
bonds: broken C1–H4, C2–Cl3; formed Cl3–H4
reaction energy: +82 ± 3 kJ/mol
barrier: 201 ± 3 kJ/mol

* * *

reactant: CCC1CO[PH:1]1.C[C:2](C(=N)S)=[S:3]
product: CC[C@H]1CO[P:1]1[S:3][C@@H:2](C)C(=N)S
bonds: broken P1–H4; formed P1–S3, H4–C2
reaction energy: -146 ± 4 kJ/mol
barrier: 111 ± 4 kJ/mol

reactant: CCC1CO[PH:1]1.C[C:2](C(=N)S)=[S:3]
product: CC[C@H]1CO[P:1]1[C@@:2](C)(C(=N)S)[SH:3]
bonds: broken P1–H4; formed P1–C2, H4–S3
reaction energy: -78 ± 4 kJ/mol
barrier: 173 ± 4 kJ/mol

* * *

reactant: CS/[CH:3]=[C:4](\C)Cl.OC[PH:2]C(O)=[CH2:1]
product: CS[C@@H:3]([CH2:1]/C(O)=[P:2]\CO)[C@@H:4](C)Cl
bonds: broken P2–H5; formed C1–C3, H5–C4
reaction energy: -100 ± 4 kJ/mol
barrier: 121 ± 4 kJ/mol

reactant: CS/[CH:3]=[C:4](\C)Cl.OCPC(=[CH2:1])[OH:2]
product: CS[CH2:3][C:4](C)(Cl)[CH2:1]C(PCO)=[O:2]
bonds: broken O2–H5; formed C1–C4, H5–C3
reaction energy: -136 ± 4 kJ/mol
barrier: 124 ± 4 kJ/mol

* * *

reactant: OCC(=[O:1])[NH2:2].[CH2:3]=[PH:4]
product: OCC([O:1][PH:4][CH3:3])=[NH:2]
bonds: broken N2–H5; formed O1–P4, H5–C3
reaction energy: -85 ± 2 kJ/mol
barrier: 79 ± 2 kJ/mol

reactant: NC(=O)C[OH:1].[CH2:2]=[PH:3]
product: NC(=O)C[O:1][PH:3][CH3:2]
bonds: broken O1–H4; formed O1–P3, H4–C2
reaction energy: -149 ± 2 kJ/mol
barrier: 118 ± 2 kJ/mol

reactant: OCC(=[O:1])[NH2:2].[CH2:3]=[PH:4]
product: OCC([O:1][CH2:3][PH2:4])=[NH:2]
bonds: broken N2–H5; formed O1–C3, H5–P4
reaction energy: 0 ± 2 kJ/mol
barrier: 135 ± 2 kJ/mol

reactant: O=[C:1](CO)[NH2:2].[CH2:3]=[PH:4]
product: O=[C:1](CO)[CH2:3][PH:4][NH2:2]
bonds: broken C1–N2; formed C1–C3, N2–P4
reaction energy: -91 ± 2 kJ/mol
barrier: 146 ± 2 kJ/mol

reactant: NC(=O)C[OH:1].[CH2:2]=[PH:3]
product: NC(=O)C[O:1][CH2:2][PH2:3]
bonds: broken O1–H4; formed O1–C2, H4–P3
reaction energy: -54 ± 2 kJ/mol
barrier: 169 ± 2 kJ/mol

reactant: NC([CH2:1]O)=[O:2].[CH2:3]=[PH:4]
product: N/C(=[CH:1]\O)[O:2][CH2:3][PH2:4]
bonds: broken C1–H5; formed O2–C3, H5–P4
reaction energy: +50 ± 2 kJ/mol
barrier: 170 ± 2 kJ/mol

* * *

reactant: C[C@H]1C[O:1][C@@H:2]([OH:3])C[SiH2]1
product: CC(C[OH:1])[SiH2]C[CH:2]=[O:3]
bonds: broken O1–C2, O3–H4; formed O1–H4
reaction energy: +20 ± 2 kJ/mol
barrier: 188 ± 2 kJ/mol

reactant: C[C@H]1C[O:1][C@@H:2](O)[CH2:3][SiH2]1
product: CC(C[OH:1])[SiH2]/[CH:3]=[CH:2]/O
bonds: broken O1–C2, C3–H4; formed O1–H4
reaction energy: +59 ± 2 kJ/mol
barrier: 292 ± 2 kJ/mol

reactant: C[C@@H:1]1[SiH2]C[C@H](O)[O:3][CH2:2]1
product: C[C:1]([SiH2]CC(O)[OH:3])=[CH2:2]
bonds: broken C1–H4, C2–O3; formed O3–H4
reaction energy: +32 ± 2 kJ/mol
barrier: 311 ± 2 kJ/mol

reactant: C[C@H]1CO[C@@H:1]([OH:2])[CH2:3][SiH2]1
product: CC(CO[CH:1]=[O:2])[SiH2][CH3:3]
bonds: broken C1–C3, O2–H4; formed C3–H4
reaction energy: -27 ± 2 kJ/mol
barrier: 322 ± 2 kJ/mol

reactant: O[C@H]1C[SiH2][C@@H:2]([CH3:1])[CH2:3]O1
product: OC(C[SiH2][CH:2]=[CH2:1])O[CH3:3]
bonds: broken C1–H4, C2–C3; formed C3–H4
reaction energy: +83 ± 2 kJ/mol
barrier: 433 ± 2 kJ/mol

* * *

reactant: CC(=O)[NH:1]S(C)=[O:2].C[N+](=[CH2:3])[O-:4]
product: C/C([O-])=[N:1]/[S+](C)[O:2][CH2:3]N(C)[OH:4]
bonds: broken N1–H5; formed O2–C3, H5–O4
reaction energy: -11 ± 3 kJ/mol
barrier: 10 ± 3 kJ/mol

reactant: CC(=O)NS(=O)[CH3:1].C[N+](=[CH2:2])[O-:3]
product: CC(=O)NS(=O)[CH2:1][CH2:2]N(C)[OH:3]
bonds: broken C1–H4; formed C1–C2, H4–O3
reaction energy: -83 ± 3 kJ/mol
barrier: 159 ± 3 kJ/mol

reactant: C=[N+](C)[O-:3].CC(=O)N[S:1](=O)[CH3:2]
product: C=[N+](C)[O:3][CH3:2].CC(=O)N[S:1][O-]
bonds: broken S1–C2; formed C2–O3
reaction energy: +155 ± 9 kJ/mol
barrier: 227 ± 9 kJ/mol

reactant: C=[N+:3](C)[O-:4].CC(=O)N[S:1](=O)[CH3:2]
product: C=[N:3]C.CC(=O)N[S:1](=O)[O:4][CH3:2]
bonds: broken S1–C2, N3–O4; formed S1–O4, C2–O4
reaction energy: -123 ± 3 kJ/mol
barrier: 314 ± 3 kJ/mol

* * *

reactant: O=[C:3]([S:2][NH2:1])[N+:4]#[C-:5]
product: O=[C:3]=[S:2].[NH2:1][C:5]#[N:4]
bonds: broken N1–S2, C3–N4; formed N1–C5
reaction energy: -147 ± 2 kJ/mol
barrier: 124 ± 2 kJ/mol

reactant: O=C([N+]#[C-:2])S[NH2:1]
product: O=c1n[cH:2][nH:1]s1
bonds: broken N1–H3; formed N1–C2, C2–H3
reaction energy: -135 ± 2 kJ/mol
barrier: 183 ± 2 kJ/mol

* * *

reactant: CCN[C:1](C)=[O:2].C[NH:3]C
product: CCN[C:1](C)([OH:2])[N:3](C)C
bonds: broken N3–H4; formed C1–N3, O2–H4
reaction energy: +22 ± 3 kJ/mol
barrier: 165 ± 3 kJ/mol

* * *

reactant: CC(=O)[NH:1]C(C)=[CH2:2].[CH:3]#[N:4]
product: CC(=O)/[N:1]=C(\C)[CH2:2][CH:3]=[NH:4]
bonds: broken N1–H5; formed C2–C3, H5–N4
reaction energy: -21 ± 3 kJ/mol
barrier: 113 ± 3 kJ/mol

reactant: C=C(C)NC([CH3:1])=[O:2].[CH:3]#[N:4]
product: C=C(C)NC(=[CH2:1])[O:2][CH:3]=[NH:4]
bonds: broken C1–H5; formed O2–C3, H5–N4
reaction energy: +72 ± 3 kJ/mol
barrier: 194 ± 3 kJ/mol

reactant: C=C(C)[NH:2]C(C)=[O:1].[CH:3]#[N:4]
product: C=C(C)/[N:2]=C(/C)[O:1][CH:3]=[NH:4]
bonds: broken N2–H5; formed O1–C3, H5–N4
reaction energy: +36 ± 3 kJ/mol
barrier: 201 ± 3 kJ/mol

reactant: C=C(C)[NH:2]C(C)=[O:1].[CH:3]#[N:4]
product: C=C(C)/[N:2]=C(/C)[O:1][N:4]=[CH2:3]
bonds: broken N2–H5; formed O1–N4, H5–C3
reaction energy: +181 ± 3 kJ/mol
barrier: 324 ± 3 kJ/mol

reactant: CC(=O)N[C:1](C)=[CH2:2].N#[CH:3]
product: CC(=O)N[CH:1](C)[CH2:2][C:3]#N
bonds: broken C3–H4; formed C1–H4, C2–C3
reaction energy: -126 ± 3 kJ/mol
barrier: 325 ± 3 kJ/mol

* * *

reactant: O[C:1]#[C:2]CC1CB([SH:3])[NH:4]O1
product: O/[CH:1]=[C:2]1\CC2CB([S-:3])[NH+:4]1O2
bonds: broken S3–H5; formed C1–H5, C2–N4
reaction energy: -48 ± 3 kJ/mol
barrier: 173 ± 3 kJ/mol

reactant: SB1CC(C[C:2]#C[OH:1])ON1
product: SB1CC(C[CH:2]=C=[O:1])ON1
bonds: broken O1–H3; formed C2–H3
reaction energy: -120 ± 3 kJ/mol
barrier: 260 ± 3 kJ/mol

reactant: OC#CC[CH:1]1[CH2:2]B(S)N[O:3]1
product: OC#CC/[CH:1]=[CH:2]/B(S)N[OH:3]
bonds: broken C1–O3, C2–H4; formed O3–H4
reaction energy: +48 ± 3 kJ/mol
barrier: 314 ± 3 kJ/mol